Loss of ethane: 10 computed examples (gas phase, no zero-point energy; products apart; closed-shell steps only)

reaction energy, barrier in kcal/mol
CCC/C(=N\CC=O)OC>>C=C(/N=C/C=O)OC.CC  +27.2 ± 0.7  84.5 ± 0.7
CC[C@@H](O)[C@H]1C=C1Cl>>CC.O=CC1C=C1Cl  +12.2 ± 0.6  92.3 ± 0.6
CCCC(P)CC>>CC.CCCC=P  +20.2 ± 0.5  86.8 ± 2.1
C=CC(Cl)C(=N)CC>>C=CC(Cl)C#N.CC  +11.5 ± 0.6  109.0 ± 2.1
CCCC=O>>C=C=O.CC  +21.0 ± 0.2  88.3 ± 0.2
CCC(=O)CNC(C)=O>>CC.CC(=O)NC=C=O  +35.0 ± 0.6  81.6 ± 0.6
CCC(C)=O>>C=C=O.CC  +28.2 ± 0.2  90.9 ± 0.2
CCB(N)CNN>>CC.NB1CNN1  +8.4 ± 0.5  68.2 ± 0.6
C=C(OCO)C(O)CC>>C=C(C=O)OCO.CC  +13.7 ± 0.4  89.9 ± 0.5
CCB(N)CNN>>CC.N=BCNN  +33.8 ± 0.5  80.6 ± 0.5